[R]C1C2C=CC12: computed barriers against R (gas phase, no zero-point energy; closed-shell steps only; lowest routes found; ±0.5 kcal/mol)

R = fluoromethyl: FC[C@H]1[C@@H]2C=C[C@@H]21 → FCC1=CCC=C1

barrier, kcal/mol
OCC[C@H]1[C@@H]2C=C[C@@H]21 → OCCC1=CCC=C1: 70
CC(=O)N[C@H]1[C@@H]2C=C[C@@H]21 → CC(=O)NC1=CCC=C1: 64
NC[C@H]1[C@@H]2C=C[C@@H]21 → NCC1=CCC=C1: 72
FC[C@H]1[C@@H]2C=C[C@@H]21 → FCC1=CCC=C1: 72
COc1ccc([C@H]2[C@@H]3C=C[C@@H]32)cc1 → COc1ccc(C2=CCC=C2)cc1: 68
Clc1ccc([C@H]2[C@@H]3C=C[C@@H]32)cc1 → Clc1ccc(C2=CCC=C2)cc1: 71
CC[C@H]1[C@@H]2C=C[C@@H]21 → CCC1=CCC=C1: 71
CC(=O)O[C@H]1[C@@H]2C=C[C@@H]21 → CC(=O)OC1=CCC=C1: 67
N#CC[C@H]1[C@@H]2C=C[C@@H]21 → N#CCC1=CCC=C1: 71
C1=C[C@H]2[C@@H]1[C@@H]2c1ccco1 → C1=CC(c2ccco2)=CC1: 68
FC(F)(F)O[C@H]1[C@@H]2C=C[C@@H]21 → FC(F)(F)OC1=CCC=C1: 65
FC(F)(F)c1ccc([C@H]2[C@@H]3C=C[C@@H]32)cc1 → FC(F)(F)c1ccc(C2=CCC=C2)cc1: 71
OC[C@H]1[C@@H]2C=C[C@@H]21 → OCC1=CCC=C1: 73
CC#C[C@@H]1[C@H]2C=C[C@@H]12 → CC#CC1=CCC=C1: 69